Computed activation energies (electronic energies, gas phase; relative to separate molecules; closed-shell steps only)

Start: O=C1C=C(CF)C(=O)N1.O=CO
* O=COC1(CF)CC(=O)NC1=O, barrier 33.9 ± 0.8 kcal/mol  (addition)
* O=CO[C@@H]1C(=O)NC(=O)[C@H]1CF, barrier 34.5 ± 0.9 kcal/mol  (addition)

* * *

Start: CC1NSCO1.CCPF
* CC.CC1OCSN1PF, barrier 67.0 ± 0.7 kcal/mol

* * *

Start: CCN=C=N.F
* CC/N=C(/N)F, barrier 24.5 ± 0.4 kcal/mol  (addition)
* CCNC(=N)F, barrier 28.5 ± 0.4 kcal/mol  (addition)

* * *

Start: CNC.O=C1C=C(CCO)C(=O)N1
* CN(C)C1(CCO)CC(=O)NC1=O, barrier 33.8 ± 0.9 kcal/mol  (addition)
* CN(C)C(=O)NC(=O)/C=C/CCO, barrier 62.1 ± 0.9 kcal/mol

* * *

Start: N#CC1=CC(=O)NC1=O.O=CO
* N#CC1=CC(=O)N=C1OC(O)O, barrier 26.3 ± 0.9 kcal/mol  (addition)
* N#CC1(OC=O)CC(=O)NC1=O, barrier 39.0 ± 0.8 kcal/mol  (addition)
* N=C=C1C(=O)NC(=O)C1C(=O)O, barrier 69.8 ± 0.8 kcal/mol  (addition)

* * *

Start: CSCN=C=N.NO
* CSC/N=C(/N)ON, barrier 36.6 ± 0.6 kcal/mol  (addition)